Calculated reactions, lowest barriers found (gas phase, no zero-point energy; reactants and products apart; from a machine-learned potential)

Reactant: C=C1C(NN)=CC1O
Product: C=C=C(/C=C/O)NN
Reaction energy: 38 ± 2 kJ/mol
Barrier: 149 ± 2 kJ/mol

Reactant: C=C1C(NN)=CC1O
Product: C=C=C(/C=C\O)NN
Reaction energy: 20 ± 2 kJ/mol
Barrier: 206 ± 2 kJ/mol

Reactant: C=C1C(NN)=CC1O
Product: C[C@@]12/C(=[NH+]/N)[C@@H]1[C@H]2[O-]
Reaction energy: 181 ± 2 kJ/mol
Barrier: 267 ± 3 kJ/mol

Reactant: C=C1C(NN)=CC1O
Product: C=C(C=O)C(=C)NN
Reaction energy: -59 ± 2 kJ/mol
Barrier: 269 ± 2 kJ/mol

Reactant: C=C1C(NN)=CC1O
Product: NNC1=C(CO)C=C1
Reaction energy: 167 ± 2 kJ/mol
Barrier: 348 ± 2 kJ/mol

Reactant: C=C1C(NN)=CC1O
Product: CC1=C(NN)C=C1O
Reaction energy: 123 ± 2 kJ/mol
Barrier: 373 ± 2 kJ/mol

* * *

Reactant: CC(O)/C=N/O.CC1CC1=N
Product: C[C@@H]1C[C@@H]1N[C@@H](N=O)[C@@H](C)O
Reaction energy: -55 ± 3 kJ/mol
Barrier: 125 ± 3 kJ/mol

* * *

Reactant: BrC1=CCN1.CC(S)=C=C=O
Product: CC(=S)C(=C=O)C1(Br)CCN1
Reaction energy: -214 ± 3 kJ/mol
Barrier: 24 ± 3 kJ/mol

Reactant: BrC1=CCN1.CC(S)=C=C=O
Product: C[C@@]1(S)C#CO[C@@H]2CN[C@@]21Br
Reaction energy: 94 ± 3 kJ/mol
Barrier: 225 ± 9 kJ/mol

* * *

Reactant: CC1(O)C=C(C(=C=O)N=S)S1
Product: C/C(O)=C\C1=C(N=S)C(=O)S1
Reaction energy: -84 ± 9 kJ/mol
Barrier: 50 ± 9 kJ/mol

Reactant: CC1(O)C=C(C(=C=O)N=S)S1
Product: C/C(O)=C\C(=S)C(=C=O)N=S
Reaction energy: -19 ± 9 kJ/mol
Barrier: 73 ± 9 kJ/mol

* * *

Reactant: C[C@@H](F)C1=C2O[C@@H]21
Product: C#CC(C)F.[C-]#[O+]
Reaction energy: -255 ± 2 kJ/mol
Barrier: 118 ± 2 kJ/mol

Reactant: C[C@@H](F)C1=C2O[C@@H]21
Product: C=CC1=C2OC12.F
Reaction energy: 51 ± 2 kJ/mol
Barrier: 249 ± 2 kJ/mol

* * *

Reactant: C[C@@H]1C[C@](F)(N=S)O1
Product: CC1CC(F)=NSO1
Reaction energy: -130 ± 9 kJ/mol
Barrier: 171 ± 9 kJ/mol

Reactant: C[C@@H]1C[C@](F)(N=S)O1
Product: C=CC.O=C(F)N=S
Reaction energy: 23 ± 9 kJ/mol
Barrier: 212 ± 9 kJ/mol

Reactant: C[C@@H]1C[C@](F)(N=S)O1
Product: CC1C=C(N=S)O1.F
Reaction energy: 98 ± 9 kJ/mol
Barrier: 261 ± 9 kJ/mol